Lowest calculated barriers found (gas phase, electronic energies; products apart; closed-shell steps only)

CSC1=C(S)OCN1

| product | barrier (kJ/mol) | reaction energy (kJ/mol) | kind |
|---|---|---|---|
| C=[NH+]/C(SC)=C(\[O-])S | 77 ± 2 | -2 ± 2 | ring opening |
| CSC(=C=S)NCO | 211 ± 2 | +56 ± 2 |  |
| C.S=C1NCOC1=S | 224 ± 2 | -30 ± 2 | loss of methane |
| CSC1=[NH+][CH-]OC1S | 267 ± 2 | +117 ± 2 | hydrogen shift |

---

C[C@@H]([SiH3])C(=O)[C@H]1C[C@H]1Cl

| product | barrier (kJ/mol) | reaction energy (kJ/mol) | kind |
|---|---|---|---|
| C=C(CCl)C(=O)C(C)[SiH3] | 307 ± 9 | -34 ± 3 |  |